Lowest calculated barriers found (gas phase, electronic energies; products apart; closed-shell steps only; machine-learned potential, ±0.6 kcal/mol)

reactant: C=NC(C)(CNO)C(=C)ON
product: C=NC(C)(C=N)C(=C)ON.O
barrier: 62 kcal/mol
reaction energy: -25 kcal/mol

reactant: CC1=C(C)C(O)(O)OC1
product: CC1=C(C)C(=O)OC1.O
barrier: 37 kcal/mol
reaction energy: -6 kcal/mol

reactant: CC1=C(C)C(O)(O)OC1
product: C/C(CO)=C(\C)C(=O)O
barrier: 42 kcal/mol
reaction energy: -3 kcal/mol

reactant: CC1=C(C)C(O)(O)OC1
product: Cc1coc(O)c1C.O
barrier: 59 kcal/mol
reaction energy: 12 kcal/mol

reactant: CC1=C(C)C(O)(O)OC1
product: C[C@]1(O)[C@@]2(C)CO[C@@]12O
barrier: 69 kcal/mol
reaction energy: 46 kcal/mol

reactant: CC1=C(C)C(O)(O)OC1
product: CC1=C(C)C(O)(O)[OH+][CH-]1
barrier: 82 kcal/mol
reaction energy: 73 kcal/mol

reactant: C[C@H]1C[C@H](O)O[C@@]1(C)S
product: CC(=S)C(C)CC(O)O
barrier: 36 kcal/mol
reaction energy: 9 kcal/mol

reactant: C[C@H]1C[C@H](O)O[C@@]1(C)S
product: C[C@@H](CC=O)[C@@](C)(O)S
barrier: 45 kcal/mol
reaction energy: 9 kcal/mol

reactant: C[C@H]1C[C@H](O)O[C@@]1(C)S
product: C=C(S)C(C)CC(O)O
barrier: 67 kcal/mol
reaction energy: 13 kcal/mol

reactant: C[C@H]1C[C@H](O)O[C@@]1(C)S
product: CCCC(O)OC(C)=S
barrier: 75 kcal/mol
reaction energy: 2 kcal/mol

reactant: C[C@H]1C[C@H](O)O[C@@]1(C)S
product: C/C(S)=C(\C)CC(O)O
barrier: 80 kcal/mol
reaction energy: 11 kcal/mol

reactant: C[C@H]1C[C@H](O)O[C@@]1(C)S
product: C[C@@H](/C=C\O)[C@@](C)(O)S
barrier: 85 kcal/mol
reaction energy: 16 kcal/mol

reactant: C[C@H]1C[C@H](O)O[C@@]1(C)S
product: CC(C)C(C)(S)OC=O
barrier: 90 kcal/mol
reaction energy: 0 kcal/mol

reactant: N=C(Cl)[C@H]1CO[C@@]1(N)Cl
product: Cl.N=C(Cl)C1COC1=N
barrier: 25 kcal/mol
reaction energy: 8 kcal/mol

reactant: N=C(Cl)[C@H]1CO[C@@]1(N)Cl
product: Cl.N#C[C@H]1CO[C@@]1(N)Cl
barrier: 41 kcal/mol
reaction energy: 6 kcal/mol

reactant: N=C(Cl)[C@H]1CO[C@@]1(N)Cl
product: C=CC(=N)Cl.NC(=O)Cl
barrier: 43 kcal/mol
reaction energy: -13 kcal/mol

reactant: N=C(Cl)[C@H]1CO[C@@]1(N)Cl
product: C=O.N=C(Cl)/C=C(/N)Cl
barrier: 47 kcal/mol
reaction energy: 16 kcal/mol

reactant: N=C(Cl)[C@H]1CO[C@@]1(N)Cl
product: Cl.N=C=C1COC1(N)Cl
barrier: 47 kcal/mol
reaction energy: 34 kcal/mol

reactant: N=C(Cl)[C@H]1CO[C@@]1(N)Cl
product: N/C(Cl)=C1/COC1(N)Cl
barrier: 69 kcal/mol
reaction energy: 5 kcal/mol